Calculated barriers (gas phase, no zero-point energy; closed-shell steps only; from a machine-learned potential)

**C=C(O)C/C(C)=N\O**

| product | barrier (kcal/mol) | kind |
|---|---|---|
| C[C@@]1(N=O)C[C@@]1(C)O | 44 ± 1 |  |
| C=C(C)NO.C=C=O | 54 ± 1 | loss of ketene |
| CC(=O)C/C(C)=N\O | 60 ± 1 | [1,3] hydrogen shift |

**O=NC(O)F**

| product | barrier (kcal/mol) | kind |
|---|---|---|
| N=O.O=CF | 38 ± 1 |  |
| O=C(F)NO | 44 ± 1 |  |
| F.O=CN=O | 52 ± 1 | loss of hydrogen fluoride |
| [O-]/[NH+]=C(/O)F | 55 ± 1 | [1,2] hydrogen shift |
| O/N=C(\O)F | 74 ± 1 | [1,3] hydrogen shift |
| O=NC(=O)F.[H][H] | 90 ± 1 | loss of hydrogen |

**C[C@@]1(O)C=CN=C(F)[C@@H]1N**

| product | barrier (kcal/mol) | kind |
|---|---|---|
| CC1(O)CC=NC(F)=C1N | 41 ± 1 | [1,5] hydrogen shift |
| C\C(O)=C/C=N\C(F)=C\N | 47 ± 1 | ring opening |
| C[C@@]1(O)C=CN2[C@H](F)[C@]21N | 52 ± 1 |  |
| C[C@]1(F)N=CC=C(O)[C@H]1N | 59 ± 1 | [1,5] shift of a group |
| C[C@@]12O[C@@H]1C=N[C@@H](F)[C@@H]2N | 68 ± 1 |  |
| C[C@]12CC=N[C@](F)(O1)[C@@H]2N | 71 ± 1 |  |
| N[C@@H]1[C@]2(O)CC=N[C@@]1(F)C2 | 79 ± 1 |  |

**C=C(C)CSCN**

| product | barrier (kcal/mol) | kind |
|---|---|---|
| C=C(C)C.NC=S | 39 ± 1 |  |
| CC1(C)CSCN1 | 56 ± 1 |  |
| CC1CNCSC1 | 66 ± 1 |  |
| C=C(C)C=S.CN | 70 ± 2 | loss of methylamine |

**FC(F)(F)C1C=C1**

| product | barrier (kcal/mol) | kind |
|---|---|---|
| C#CCC(F)(F)F | 62 ± 1 |  |
| F.FC(F)=C1C=C1 | 88 ± 1 | loss of hydrogen fluoride |
| FC1C=CC1(F)F | 90 ± 1 |  |

**C=CCC1C=C1S(C)=O**

| product | barrier (kcal/mol) | kind |
|---|---|---|
| C=CC/C=C\C#S(C)=O | 27 ± 1 | ring opening |
| C=CCC1C=C1[S+]([CH2-])O | 51 ± 1 | [1,3] hydrogen shift |
| C=CC[C-]1C=C1[S+](C)O | 52 ± 1 | [1,4] hydrogen shift |
| C[S+]1OCC2CC3[C-]1C23 | 53 ± 1 |  |
| C.C=CCC1=CC1=S=O | 59 ± 2 | loss of methane |
| C=CC1C2[C-]([S+](C)O)C12 | 67 ± 1 |  |
| [CH2-][S+]1OCCCC2C=C21 | 75 ± 1 |  |